Substituent effects on [R]C(=O)CC=O ([1,3] shift of a group), computed (gas phase, electronic energies; closed-shell steps only; lowest routes found; from a machine-learned potential)

R = aminomethyl: NCC(=O)CC=O → C=C(CN)OC=O

barrier, kcal/mol
CN(C)C(=O)CC=O → C=C(OC=O)N(C)C: 46.7 ± 0.6
CC(=O)CC=O → C=C(C)OC=O: 48.8 ± 0.3
O=CCC(=O)C(F)(F)F → C=C(OC=O)C(F)(F)F: 49.5 ± 0.7
O=CCC(=O)S → C=C(S)OC=O: 51.1 ± 0.5
O=CCC(=O)Cl → C=C(Cl)OC=O: 53.5 ± 0.4
O=CCC(=O)Br → C=C(Br)OC=O: 53.8 ± 0.4
O=CCC(=O)O → C=C(O)OC=O: 54.0 ± 0.3
O=CCC(=O)F → C=C(F)OC=O: 55.4 ± 0.5
NC(=O)CC=O → C=C(N)OC=O: 55.4 ± 0.4
O=CCC(=O)C(F)F → C=C(OC=O)C(F)F: 56.0 ± 0.6
NCC(=O)CC=O → C=C(CN)OC=O: 56.2 ± 0.5
O=CCC(=O)B(O)O → C=C(OC=O)B(O)O: 61.3 ± 0.6